Computed reactions and their energies (gas phase, no zero-point energy; reactants and products apart; closed-shell steps only; ±0.6 kcal/mol)

# C=C(CF)C1=NCC1C
  C=N/C(=C/C)C(=C)CF   energy change 3 kcal/mol
  C/C(CF)=C1\N=CC1C   energy change 3 kcal/mol
  FC[C@H]1CC[C@@H]2CN=C12   energy change 2 kcal/mol

* * *

# CSC[C@H]1N[C@@H]1O
  CSCC(N)C=O   energy change -18 kcal/mol
  CSCCNC=O   energy change -32 kcal/mol

* * *

# CC1CC(S)=C1C(=O)F
  CC1CC(=S)/C1=C(\O)F   energy change 10 kcal/mol
  C=C(S)/C(=C\C)C(=O)F   energy change 1 kcal/mol
  C[C@H]1C[C@@H]2S[C@]12C(=O)F   energy change 5 kcal/mol
  C[C@H]1CC(=S)[C@@H]1C(=O)F   energy change 2 kcal/mol
  CC(C)C(=C=S)C(=O)F   energy change -3 kcal/mol
  CC1C=C(S)C1=C=O.F   energy change 41 kcal/mol

* * *

# C=C(C)C1(O)CC1
  CC1=C(O)CCC1   energy change -28 kcal/mol
  C=CC(O)=C(C)C   energy change -12 kcal/mol
  CC1(C)OC12CC2   energy change 15 kcal/mol
  C[C@]12CC[C@@]1(O)C2   energy change 5 kcal/mol
  C=C(C)C(=O)CC   energy change -24 kcal/mol
  C=C(C)C1=CC1.O   energy change 33 kcal/mol
  C=CC.O=C1CC1   energy change 29 kcal/mol

* * *

# C=CC(O)(OC)C(=C)N
  C=CC(=O)C(=C)N.CO   energy change 9 kcal/mol
  C=CC(O)(OC)C(C)=N   energy change -5 kcal/mol
  COC1(O)CCCC1=N   energy change -20 kcal/mol
  C=C(N)[C@]1(OC)C[C@@H]1O   energy change 14 kcal/mol
  C#CN.C/C=C(\O)OC   energy change 44 kcal/mol
  C=C.C=C(N)C(=O)OC   energy change -2 kcal/mol

* * *

# CC1=C(CC(=O)CS)N1
  CC1=N[C@]12C[C@]2(O)CS   energy change -4 kcal/mol
  CC1=C(CC2(O)CS2)N1   energy change 4 kcal/mol
  C=C1N=C1C.O=CCS   energy change 4 kcal/mol
  CC(N)=C=CC(=O)CS   energy change -39 kcal/mol

* * *

# C=Cc1ccc(OC)cc1.[CH2-][S+](C)C
  [CH2-][S+](C)CC(C)c1ccc(OC)cc1   energy change -23 kcal/mol

* * *

# BC1(C=N)CO1.CC1OC=CO1
  C[C@H]1OC[C@@H](B[C@]2(C=N)CO2)O1   energy change -33 kcal/mol

* * *

# CC(C)/C(=C/O)CN
  C=C(C=O)C(C)C.N   energy change 7 kcal/mol
  CC(C)C(C=O)CN   energy change -3 kcal/mol
  CCC/C(=C/O)CN   energy change 1 kcal/mol

* * *

# CCO/C(N)=C/F
  C=C.NC(=O)CF   energy change -10 kcal/mol
  CCC(F)C(N)=O   energy change -41 kcal/mol
  CCO.N=C=CF   energy change 33 kcal/mol

* * *

# CC/C(O)=C(C)\C(=N\C)ON
  C/C=C(O)/C(C)=C(\NC)ON   energy change 7 kcal/mol
  CN/C(ON)=C(/C)C1(O)CC1   energy change 21 kcal/mol
  CC[C@]1(O)NO/C(=N\C)[C@@H]1C   energy change -20 kcal/mol
  CCC(O)C(C)=C=NC.N=O   energy change 42 kcal/mol
  C=C(O)/C(C)=C(/ON)N(C)C   energy change 16 kcal/mol
  CC=C=C(C)/C(=N/C)ON.O   energy change 28 kcal/mol

* * *

# CC1CCN(C(=O)CS)O1
  CC(=O)CC/N=C(\O)CS   energy change -26 kcal/mol
  C=CCCN(O)C(=O)CS   energy change 14 kcal/mol
  CC1CC[NH+](/C([O-])=C\S)O1   energy change 31 kcal/mol